Ring opening, calculated (electronic energies, gas phase; closed-shell steps only; from a machine-learned potential)

barrier, reaction energy in kcal/mol
O=C(CBr)SC1CN1 | [CH2-]/[NH+]=C/SC(=O)CBr | 43 ± 1 | +17 ± 1
CC1=C(F)N2CSC12 | CC1=CSCN=C1F | 31 ± 1 | -44 ± 1
FOC1=CCC1 | C=CC(=C)OF | 34 ± 1 | -9 ± 1
BC1(C)OOOC1=C=S | BC(C)(O[O-])C(=O)C#[S+] | 4 ± 1 | -15 ± 2
C=C(N)C1C=CO1 | C=C(N)/C=C\C=O | 26 ± 1 | -26 ± 1
CC(=O)O[C@@]12C=CN[C@@H]1[C@H]2C | CC(=O)OC1=C[CH-][NH+]=CC1C | 12 ± 1 | +7 ± 1
C/C(Cl)=C(\Cl)N1C=C(C[SiH3])C1 | C=C(/C=N/C(Cl)=C(/C)Cl)C[SiH3] | 26 ± 1 | -21 ± 1
CC1=NOC1(C)F | C/C(F)=C(\C)N=O | 47 ± 1 | +9 ± 1
N=C1N=C(F)C1=C=O | N=C=NC(F)=C=C=O | 13 ± 1 | -4 ± 1
C/C(=N\C#N)C1=CNO1 | C/C(=N\C#N)C(=O)C=N | 20 ± 1 | -52 ± 1
CN[C@@]12OC=CN=C1[C@@H]2C | CNC1=C(/N=C\C=O)C1C | 23 ± 1 | +1 ± 1
CC(O)C1=CCO1 | C=CC(=O)C(C)O | 27 ± 1 | -29 ± 1